[1,3] hydrogen shift, calculated reaction energy (electronic energies, gas phase; closed-shell steps only)

reaction energy in kJ/mol
N[C@@]1(F)CO[C@@H]2C[C@@H]21>>[NH3+][C@@]1(F)CO[C@@H]2C[C-]21  306 ± 2
C/N=C/C=C(/N)CC=O>>C/N=C/CC(=N)CC=O  11 ± 3
C[C@@H]1CC[C@H](NCC=N)O1>>C[C@@H]1CC[C@H]([NH2+]C[C-]=N)O1  274 ± 3
C=NC(C)(S)/C=C/C>>C=[NH+]C(C)([S-])/C=C/C  95 ± 2
C/C=N/C(CS)SC>>C=CNC(CS)SC  22 ± 2
CC(O)CSC(=N)O>>CC(O)CSC(N)=O  -73 ± 2
CC(Cl)/C(O)=N\C[SiH3]>>CC(Cl)C(=O)NC[SiH3]  -63 ± 2
NC=C=C1CCP1>>N=C/C=C1/CCP1  -73 ± 2
C=C(O)NCNC>>CNC/N=C(/C)O  -58 ± 2
C[Si](C)(C)C1CC(=O)OC1=O>>C[Si](C)(C)C1=C(O)OC(=O)C1  82 ± 3
C=C(NC(C)OC)SC>>[CH-]=C(NC(C)OC)[SH+]C  366 ± 3
C[C@@H](Cl)[C@H](CN)N=O>>C[C@@H](Cl)[C@H](C=[NH2+])N[O-]  110 ± 9
CCC(=O)[C@@H](O)[C@H](Cl)NN>>CCC(=O)C(O)[C-](Cl)N[NH3+]  288 ± 3
O=C1CC(CO)C(=O)O1>>O=C1CC(CO)=C(O)O1  86 ± 2
CO/C=C\NCS>>CO/C=C\[NH2+]C[S-]  106 ± 2
O=NCCl>>O/N=C/Cl  -58 ± 1
NC1=C(O)CCC=N1>>[NH-]C1=C(O)CCC=[NH+]1  178 ± 9
NC(NO)/C(F)=C\O>>[NH3+]C([N-]O)/C(F)=C\O  214 ± 2
C=C(O)NCNC>>C=C([O-])[NH2+]CNC  84 ± 2
CC/C(=C/C(=O)[SiH3])CO>>CC/C(=C/C(O)=[SiH2])CO  97 ± 3
O=C1CC(OC(F)(F)F)C(=O)O1>>O=C1OC(O)=CC1OC(F)(F)F  84 ± 4